Substituent effects on [R]CC(=O)O with acetic acid (addition), calculated (gas phase, no zero-point energy; relative to separate molecules; lowest routes found; machine-learned potential)

R = ethyl: CC(=O)O.CCCC(=O)O → CCCC(=O)OC(C)(O)O

barrier, kJ/mol
CC(=O)O.O=C(O)COC(F)(F)F → CC(O)(O)OC(=O)COC(F)(F)F: 51 ± 4
CC(=O)O.O=C(O)CBr → CC(O)(O)OC(=O)CBr: 52 ± 3
CC(=O)O.O=C(O)CCCl → CC(O)(O)OC(=O)CCCl: 54 ± 3
CC(=O)O.O=C(O)Cc1cccs1 → CC(O)(O)OC(=O)Cc1cccs1: 55 ± 4
CC(=O)O.CP(C)CC(=O)O → CP(C)CC(=O)OC(C)(O)O: 55 ± 3
CC(=O)O.O=C(O)CO → CC(O)(O)OC(=O)CO: 55 ± 2
CC(=O)O.CCCC(=O)O → CCCC(=O)OC(C)(O)O: 59 ± 2
CC(=O)O.NCCC(=O)O → CC(O)(O)OC(=O)CCN: 66 ± 3